Calculated reaction energies (electronic energies, gas phase; closed-shell steps only; ±0.8 kcal/mol)

{
  "reactant": "CO[C@]12CCC[C@H]1ON[C@H]2C",
  "reactions_kcal_mol": [
    {
      "product": "CO[C@@]1([C@H](C)NO)C=CCC1",
      "reaction_energy": 11.3
    },
    {
      "product": "CO[C@@]12[C@H](O)CC[C@@H]1N[C@H]2C",
      "reaction_energy": -16.9
    }
  ]
}